Calculated reactions, lowest barriers found (electronic energies, gas phase; products apart; closed-shell steps only; from a machine-learned potential, ±2 kJ/mol)

reaction, barrier, reaction energy (kJ/mol)
C/C=N/CCOC>>C=C/N=C/C.CO,284,56
C/C=N/CCOC>>C=CNCCOC,287,21
C/C=N/CCOC>>C=NC(C)C.C=O,368,48